Loss of ketene, calculated barrier (gas phase, electronic energies; closed-shell steps only; ±0.5 kcal/mol)

(barrier; kcal/mol)
C=C(O)CC1=CSC1 → C=C1CSC1.C=C=O: 48
C#COC(C)CNC → C/C=C\NC.C=C=O: 36
CSSCC(C)=O → C=C=O.CSSC: 92
C=C(C)CSSCNC(C)=O → C=C(C)CSSCN.C=C=O: 80
CC(=O)C(O)(C=O)CO → C=C=O.O/C=C(/O)CO: 63
C=C(O)OCC=O → C=C=O.O=CCO: 48
CC(=O)OCSSCC(F)F → C=C=O.OCSSCC(F)F: 78
C=COCN=C=N → C=C=O.C=NC=N: 56
C#COC(C)CNC → C=C=O.C=CCNC: 34
CC(=O)SC(C)F → C=C=O.CC(F)S: 62